Calculated reactions, lowest barriers found (gas phase, electronic energies; products apart; closed-shell steps only; ±0.5 kcal/mol)

Start: NOC1C=CCC1
  C1=CCCC1.N=O   ΔE = 26.3 kcal/mol, activation energy 46.9 kcal/mol
  N.O=C1C=CCC1   ΔE = -41.8 kcal/mol, activation energy 72.3 kcal/mol